Calculated relative energies of isomers, kcal/mol (gas phase, no zero-point energy; best shapes found; from a machine-learned potential)

C/C(CC#N)=N\O < C/C(CC#N)=[NH+]\[O-] < CC(CC#N)N=O < CC1(N=O)CC1=N < C=C(CC#N)[N-][OH2+]
0.0, 12.1 ± 0.5, 17.1 ± 0.5, 53.2 ± 0.5, 63.9 ± 0.5

CC(=N)/C(C)=C(\C)Cl < C=C(N)/C(C)=C(\C)Cl < C=C(Cl)/C(C)=C(/C)N < CC(=N)[C@]1(C)C[C@H]1Cl
0.0, 3.1 ± 0.6, 3.3 ± 0.6, 8.5 ± 0.6

C=C/C=C(\C=C\C)OC < C/C=C1\C(OC)=CC1C < CC=C=C(/C=C/C)OC < C=CC1=C(OC)C1CC < C=CC1C(CC)=C1OC
0.0, 8.6 ± 0.4, 15.5 ± 0.4, 35.3 ± 0.4, 37.8 ± 0.4

COC(=O)/C(CCC(C)=O)=N\O < COC(=O)C1=CCC(C)(O)N1O < COC(=O)/C(=C\CC(C)=O)NO < COC(=O)C(CCC(C)=O)N=O
0.0, 4.6 ± 0.8, 12.7 ± 0.8, 19.6 ± 0.8

N#CCC(=O)Br < C=C(Br)N=C=O < C=C=NC(=O)Br < C#C/N=C(\O)Br < C=C1C(=O)N1Br
0.0, 6.8 ± 0.4, 25.5 ± 0.4, 44.9 ± 0.4, 69.1 ± 0.4

N=CCCC(N)=O < NC1=NC(O)CC1 < NC1(O)CCC=N1 < N=CCCC(=N)O
0.0, 1.5 ± 0.5, 8.1 ± 0.5, 11.2 ± 0.5